Loss of ethylene, calculated (electronic energies, gas phase; products apart; closed-shell steps only)

(barrier, reaction energy; kcal/mol)
CCN=C=C1CC1C>>C=C.C[C@H]1C[C@H]1C#N  35 ± 1  -15 ± 1
C#CC(Br)(CC)CC>>C=C.C=C=C(Br)CC  60 ± 1  27 ± 1
CCCC1=C(Cl)OC=CO1>>C=C.C=C1OC=COC1Cl  61 ± 1  22 ± 1
CCC(=C=CN)C(C)(O)CC>>C=C.CCC(C)(O)C#CCN  62 ± 1  32 ± 1
CCNC(=N)CC>>C=C.CCC(=N)N  63 ± 1  22 ± 1
C=C(O)[C@](C)(CC)[C@@H](C)Br>>C/C(O)=C(\C)C(C)Br.C=C  63 ± 1  23 ± 1
CCOC(=C=S)C#N>>C=C.N#CC(O)=C=S  64 ± 1  20 ± 1
CCO/N=C(/C=O)CO>>C=C.O=CC(CO)N=O  65 ± 1  42 ± 1
CCO[C@]1(S)NB[C@@H](C)C1=O>>C=C.C[C@@H]1BN[C@](O)(S)C1=O  69 ± 1  18 ± 1
CCB(OC)OC>>C=C.COBOC  74 ± 1  35 ± 1
C=CC(C)(O)B(C)C>>C=C.CB(C)C(C)=O  88 ± 1  17 ± 1
CCCC(Cl)(OC)C(C)(C)Br>>C=C.COC(C)(Cl)C(C)(C)Br  93 ± 2  25 ± 1